Computed barriers for different R in [R]C(=C)C with hydroxylamine (addition) (gas phase, no zero-point energy; relative to separate molecules; closed-shell steps only; lowest routes found; ±0.5 kcal/mol)

R = cyanomethyl: C=C(C)CC#N.NO → CC(CC#N)CON

barrier relative to R = H, reaction energy (kcal/mol)
R = ethyl, 3, -14
R = H, 0, -16
R = isopropenyl, 6, -11
R = fluoromethyl, 2, -16
R = 2-thienyl, 6, -11
R = cyanomethyl, 3, -16
(R = H: 52 kcal/mol)